Calculated reactions, lowest barriers found (electronic energies, gas phase; products apart; closed-shell steps only; from a machine-learned potential, ±0.8 kcal/mol)

Cc1ccc(CC(N)C#N)cc1

| product | reaction energy (kcal/mol) | barrier (kcal/mol) | kind |
|---|---|---|---|
| C=C1C=CC(C)=CC1.N#CC=N | 56 | 67 |  |
| C=C1C=CC(C)=CC1N=C=CN | 65 | 71 | [3,3] sigmatropic shift |
| Cc1ccc(C)cc1.N#CC=N | 25 | 105 |  |